Calculated reaction energies (gas phase, electronic energies; products apart, ions in contact; closed-shell steps only; from a machine-learned potential, ±0.6 kcal/mol)

Start: BCC(C)=C1CNC1
→ [BH3-]C/C(C)=C1\C=[NH+]C1: energy change +22 kcal/mol  ([1,5] hydrogen shift)
→ [BH2-]=CC(C)=C1C[NH2+]C1: energy change +36 kcal/mol  ([1,5] hydrogen shift)

Start: CCN1CNC(=S)OC1
→ CCN1CN=C(S)OC1: energy change +11 kcal/mol  ([1,3] hydrogen shift)
→ CC[NH+]1CN=C([S-])OC1: energy change +38 kcal/mol  (hydrogen shift)
→ CCN(C=O)CNC=S: energy change -8 kcal/mol
→ CCN(CO)CN=C=S: energy change +8 kcal/mol

Start: CC(C)(N)C(C)(C)CBr
→ CC(C)(N)CC(C)(C)Br: energy change -1 kcal/mol
→ CCC(C)(Br)C(C)(C)N: energy change -2 kcal/mol
→ C=C(C)C(C)(C)CBr.N: energy change +14 kcal/mol  (loss of ammonia)
→ C=C(C)C.CC(C)=[NH2+].[Br-]: energy change +14 kcal/mol
→ CC(C)=N.CC(C)CBr: energy change +13 kcal/mol

Start: C#C/C(C)=C(/C)Br
→ Br.C#CC(C)=C=C: energy change +33 kcal/mol  (loss of hydrogen bromide)
→ CC1=C(C)C1=CBr: energy change +16 kcal/mol
→ C=C=C(C)C(=C)Br: energy change 0 kcal/mol  ([1,5] hydrogen shift)
→ CC=C=C=C(C)Br: energy change +7 kcal/mol  ([1,3] shift of a group)